Loss of water, calculated barrier (gas phase, no zero-point energy; closed-shell steps only; from a machine-learned potential, ±3 kJ/mol)

(barrier; kJ/mol)
- CC(O)(F)/C=C/SC=O → C=C(F)/C=C/SC=O.O: 318
- CN=C=C(Cl)CCO → C=CC(Cl)=C=NC.O: 290
- C[C@@H](/C=N/O)[Si@H](F)C=O → C[C@@H](C#N)[Si@H](F)C=O.O: 258
- C/N=C1\[C@@H](C)C[C@@]1(C)O → C=C1CC(C)/C1=N\C.O: 303
- CCC1=NC[C@@H](F)C[C@]1(O)Cl → CCC1=NCC(F)C=C1Cl.O: 314
- CCN(O)CC=S → C/C=N/CC=S.O: 254